Easiest reactions found, calculated (gas phase, electronic energies; products apart; closed-shell steps only; from a machine-learned potential, ±4 kJ/mol)

COC(=O)COC(=O)OCS(C)(=O)=O
* C=S(=O)(O)COC(=O)OCC(=O)OC, activation energy 267 kJ/mol; energy change 194 kJ/mol
* COC(=O)COC(=O)OC=S(C)(=O)O, activation energy 268 kJ/mol; energy change 207 kJ/mol
* COC1=COC(O)(OCS(C)(=O)=O)O1, activation energy 272 kJ/mol; energy change 162 kJ/mol
* C=S1(=O)COC(O)(OCC(=O)OC)O1, activation energy 280 kJ/mol; energy change 233 kJ/mol
* C=O.CS(=O)(=O)COC(=O)OCC=O, activation energy 517 kJ/mol; energy change 155 kJ/mol
COC(=O)OCc1ccc(N)cc1
* C=C1C=CC(N)=CC1OC(=O)OC, activation energy 210 kJ/mol; energy change 121 kJ/mol
* COC(=O)OCC1=CCC(=N)C=C1, activation energy 376 kJ/mol; energy change 116 kJ/mol
* C=O.Nc1ccc(CO[C]O)cc1, activation energy 450 kJ/mol; energy change 295 kJ/mol
O=C(OCCF)OCCCl
* C=CCl.O=C(O)OCCF, activation energy 221 kJ/mol; energy change 65 kJ/mol
* C=CF.O=C(O)OCCCl, activation energy 234 kJ/mol; energy change 59 kJ/mol
* C=COC(=O)OCCF.Cl, activation energy 281 kJ/mol; energy change 76 kJ/mol
* C=COC(=O)OCCCl.F, activation energy 284 kJ/mol; energy change 52 kJ/mol